Calculated start, saddle point and product (electronic energies, gas phase; ±1.4 kcal/mol)

CCCN1OCCC=C1C → CCC/[N+]([O-])=C(\C)C1CC1 ([1,4] shift of a group)

Reactant (Å):
C -0.308 -0.895 -2.277
C 0.710 0.232 -2.209
C 1.542 0.271 -0.929
N 0.809 0.500 0.311
O 0.026 1.673 0.085
C -0.563 2.083 1.311
C -1.642 1.092 1.703
C -1.069 -0.287 1.581
C 0.072 -0.533 0.916
C 0.729 -1.879 0.926
H -1.020 -0.835 -1.455
H -0.870 -0.849 -3.209
H 0.177 -1.872 -2.235
H 1.412 0.146 -3.041
H 0.207 1.191 -2.321
H 2.100 -0.655 -0.797
H 2.267 1.080 -1.003
H -0.956 3.078 1.116
H 0.212 2.142 2.079
H -1.964 1.281 2.730
H -2.517 1.225 1.063
H -1.540 -1.109 2.102
H 0.176 -2.541 1.588
H 0.758 -2.330 -0.063
H 1.754 -1.805 1.292

Transition state (Å), 49.3 kcal/mol above it:
C -0.301 -0.916 -2.800
C 0.686 0.217 -2.560
C 1.286 0.173 -1.165
N 0.247 0.367 -0.154
O -0.303 1.529 -0.147
C -0.503 2.176 2.287
C -1.574 1.158 2.152
C -0.815 -0.121 1.924
C 0.007 -0.479 0.885
C 0.702 -1.813 0.891
H -1.122 -0.868 -2.084
H -0.727 -0.862 -3.799
H 0.183 -1.889 -2.694
H 1.503 0.168 -3.281
H 0.195 1.180 -2.688
H 1.787 -0.775 -0.990
H 2.004 0.982 -1.026
H -0.404 3.005 1.608
H 0.253 2.029 3.046
H -2.160 1.057 3.068
H -2.247 1.400 1.337
H -0.823 -0.831 2.742
H 0.340 -2.398 1.732
H 0.498 -2.376 -0.019
H 1.783 -1.711 0.993

Product (Å), at 13.3 kcal/mol:
C -0.632 -0.848 -2.535
C 0.435 0.234 -2.609
C 1.319 0.274 -1.374
N 0.511 0.592 -0.183
O -0.049 1.752 -0.244
C -0.545 1.536 2.577
C -1.743 0.905 1.944
C -0.435 0.137 2.004
C 0.370 -0.230 0.824
C 1.031 -1.582 0.813
H -1.270 -0.698 -1.663
H -1.267 -0.828 -3.418
H -0.188 -1.842 -2.465
H 1.081 0.073 -3.474
H -0.028 1.212 -2.721
H 1.842 -0.666 -1.229
H 2.046 1.080 -1.447
H -0.076 2.329 2.022
H -0.504 1.601 3.653
H -2.533 0.533 2.578
H -2.034 1.295 0.983
H -0.420 -0.642 2.752
H 0.682 -2.153 1.669
H 0.790 -2.154 -0.081
H 2.117 -1.509 0.886

Changing bonds at start, saddle and product (Å; atoms numbered as listed): O5-C6 1.42, 2.53, 2.87; C6-C8 2.44, 2.35, 1.52